Isomers, calculated energies in kcal/mol (gas phase, electronic energies; best shapes found; machine-learned potential, ±0.4 kcal/mol)

CC(=O)C1(C(C)=O)CC1 < C=C(O)C1(C(C)=O)CC1 < CC1(O)CC(=O)C12CC2 < C=C1OC(C)(O)C12CC2
0.0, 10.2, 15.6, 25.3